Computed reactions, easiest found (electronic energies, gas phase; reactants and products apart; closed-shell steps only; machine-learned potential)

Start: C[C@H]1OS[C@@]1(O)S
- CC(OS)C(O)=S: ΔE -12.8 ± 0.5 kcal/mol   barrier 28.5 ± 0.5 kcal/mol
- CC(OS)C(=O)S: ΔE -14.8 ± 0.5 kcal/mol   barrier 29.4 ± 0.5 kcal/mol
- CC1OSC1=S.O: ΔE 1.2 ± 0.5 kcal/mol   barrier 38.7 ± 0.5 kcal/mol  (loss of water)
- CC1OSC1=O.S: ΔE -0.9 ± 0.5 kcal/mol   barrier 41.3 ± 0.5 kcal/mol  (loss of hydrogen sulfide)
- C[C@H]1OSS[C@@H]1O: ΔE -18.6 ± 0.5 kcal/mol   barrier 56.2 ± 0.5 kcal/mol
- CCOSC(O)=S: ΔE -16.8 ± 0.5 kcal/mol   barrier 71.4 ± 0.5 kcal/mol

---

Start: CC1=C(CF)O1
- C/C(F)=C1/CO1: ΔE -34.6 ± 0.4 kcal/mol   barrier 23.6 ± 0.5 kcal/mol

---

Start: CC(N)N1CC1.Cc1csnc1F
- Cc1csnc1NC(C)N1CC1.F: ΔE -12.3 ± 0.9 kcal/mol   barrier 31.6 ± 1.0 kcal/mol
- C[C@H](N[C@]1(C)CSN=C1F)N1CC1: ΔE 5.0 ± 0.9 kcal/mol   barrier 64.1 ± 0.9 kcal/mol  (addition)

---

Start: C=COCC.O=C=C1C2=NC12
- CCOC1CC2=NC=C2C1=O: ΔE -57.1 ± 0.8 kcal/mol   barrier 18.0 ± 0.8 kcal/mol
- C=CO[C@H](C)C(=O)C1=C2N[C@@H]21: ΔE -14.7 ± 0.8 kcal/mol   barrier 60.4 ± 2.2 kcal/mol  (addition)

---

Start: C/C(C=N)=C/F.CP1CC1(C)F
- CC1=CNP(C)[C@](C)(F)C[C@@H]1F: ΔE -47.7 ± 0.8 kcal/mol   barrier 50.4 ± 0.8 kcal/mol
- C/C(=C/N)[C@H](F)CP1C[C@]1(C)F: ΔE -21.4 ± 0.8 kcal/mol   barrier 52.1 ± 0.8 kcal/mol  (addition)

---

Start: NOC/C(F)=C\O
- C=C(F)CO.N=O: ΔE 21.5 ± 2.1 kcal/mol   barrier 48.3 ± 0.6 kcal/mol
- N.O=C/C(F)=C\O: ΔE -42.4 ± 0.5 kcal/mol   barrier 62.3 ± 0.5 kcal/mol  (loss of ammonia)

---

Start: C=C1CCC(SC)CS1
- C=C(CCC(C)=S)SC: ΔE 14.2 ± 0.6 kcal/mol   barrier 59.3 ± 0.6 kcal/mol
- CS[C@H]1CC[C@@]2(CS2)C1: ΔE 2.5 ± 0.6 kcal/mol   barrier 72.2 ± 2.1 kcal/mol
- C=C1CCC=CS1.CS: ΔE 21.7 ± 0.7 kcal/mol   barrier 77.3 ± 0.6 kcal/mol  (loss of methanethiol)
- C=CCCC(C=S)SC: ΔE 21.2 ± 0.6 kcal/mol   barrier 89.2 ± 2.1 kcal/mol
- C=C=CCC(CS)SC: ΔE 34.3 ± 0.6 kcal/mol   barrier 91.5 ± 2.1 kcal/mol
- C#CCCC(CS)SC: ΔE 34.7 ± 0.6 kcal/mol   barrier 93.7 ± 0.7 kcal/mol

---

Start: CCC1=CC(C)(O)N1
- CCC(=N)/C=C(\C)O: ΔE -16.3 ± 0.6 kcal/mol   barrier 21.4 ± 0.6 kcal/mol  (ring opening)
- CCC(=N)/C=C(/C)O: ΔE -29.3 ± 0.6 kcal/mol   barrier 29.5 ± 0.6 kcal/mol  (ring opening)
- CCC(=N)CC(C)=O: ΔE -24.6 ± 0.6 kcal/mol   barrier 50.1 ± 0.6 kcal/mol
- CC[C@H]1[C@H]2N1[C@@]2(C)O: ΔE 16.3 ± 0.6 kcal/mol   barrier 79.8 ± 2.1 kcal/mol